Lowest calculated barriers found (gas phase, no zero-point energy; reactants and products apart; from a machine-learned potential)

{
  "reactant": "S=NCC1=C2CC(C1)O2",
  "reactions_kj_mol": [
    {
      "product": "S=NC[C@@]12[C]O[C@@H](C1)C2",
      "barrier": 41,
      "reaction_energy": -123,
      "error": 9,
      "type": "[1,2] shift of a group"
    },
    {
      "product": "S=N/C=C1\\C[C@H]2C[C@@H]1O2",
      "barrier": 132,
      "reaction_energy": -312,
      "error": 9,
      "type": "[1,3] hydrogen shift"
    }
  ]
}

{
  "reactant": "C=C=C(Cl)C#N.COCNCS",
  "reactions_kj_mol": [
    {
      "product": "COCNCSC/C=C(\\Cl)C#N",
      "barrier": 113,
      "reaction_energy": -167,
      "error": 9,
      "type": "addition"
    },
    {
      "product": "C=C=C(Cl)C(=N)N(CS)COC",
      "barrier": 205,
      "reaction_energy": -79,
      "error": 4,
      "type": "addition"
    },
    {
      "product": "C=C=C(Cl)C(=N)SCNCOC",
      "barrier": 209,
      "reaction_energy": -74,
      "error": 4,
      "type": "addition"
    },
    {
      "product": "CC#CCl.COCN(C#N)CS",
      "barrier": 293,
      "reaction_energy": 29,
      "error": 4
    }
  ]
}